Hydrogen shift, calculated barrier and reaction energy (gas phase, electronic energies; closed-shell steps only; machine-learned potential)

(barrier, reaction energy; eV)
S=C=C1OC=C[SiH2]O1 → [S+]#CC1OC=C[SiH-]O1: 2.53 ± 0.09, 1.56 ± 0.09
C#CC1=NC(=C)PC1=O → C#CC1=[NH+]C(=C)P=C1[O-]: 3.25 ± 0.09, 0.38 ± 0.09
FC1=NNCC(=S)S1 → FC1=[NH+]NC=C([S-])S1: 2.95 ± 0.03, 1.70 ± 0.03
C=N/C=C1/CCPN(C)N1C → C=N/C=C1/CC[P-]N(C)[NH+]1C: 2.07 ± 0.03, 1.91 ± 0.03
C=C1BC(=C)C(N)C1 → C=C1[BH2-]C(=C)C(=[NH2+])C1: 1.71 ± 0.02, 1.10 ± 0.02
OCC1=NCNCC1 → OCC1=CC[NH2+]C[N-]1: 2.69 ± 0.03, 1.74 ± 0.02
FC1=NNCC(=S)S1 → FC1=[S+]C([S-])CN=N1: 2.90 ± 0.09, 2.28 ± 0.09
C/N=C/SC1COC1 → C/N=C/S[C-]1C[OH+]C1: 3.65 ± 0.02, 3.44 ± 0.02
C=C1CC=C(O)SC1 → C=C1[CH-][S+]=C(O)CC1: 2.31 ± 0.02, 1.39 ± 0.02
CC(O)=C=C1N=NCC1N → CC(O)=C=C1[N-]NCC1=[NH2+]: 3.69 ± 0.03, 1.52 ± 0.09